Computed reactions, easiest found (electronic energies, gas phase; from a machine-learned potential, ±0.4 kcal/mol)

{
 "reactant": "C=C1[C@@]2(C)[C@H](C)[C@@]12CC",
 "reactions_kcal_mol": [
  {
   "product": "C=C1C(C)=C(CC)C1C",
   "barrier": 54.0,
   "reaction_energy": -25.3
  },
  {
   "product": "C/C=C1\\C(C)=C(C)C1C",
   "barrier": 56.5,
   "reaction_energy": -27.1
  }
 ]
}